Loss of ammonia, calculated (gas phase, no zero-point energy; products apart; closed-shell steps only; machine-learned potential, ±0.6 kcal/mol)

reaction energy, barrier in kcal/mol
C=C=C(N)C(C)(N)O → C=C=C(N)C(C)=O.N: +4.4, 38.4
NC(N)(O)CC=O → N.NC(=O)CC=O: -4.1, 39.0
NC1(O)CC2=C(CC2)CO1 → N.O=C1CC2=C(CC2)CO1: +3.1, 39.2
CSC#CC(C)(N)N → CSC#CC(C)=N.N: +8.4, 56.4
C=CC(N)(N)C=C → C=CC(=N)C=C.N: +8.1, 56.7
C/C=C(/C)C(N)(O)NC → C=C/C(C)=C(/O)NC.N: +14.2, 58.8
C=CO[C]C(=N)N → C=CO[C]C#N.N: +13.0, 61.6
CSC#CC(C)(N)N → C=C(N)C#CSC.N: +12.8, 70.4
NC1CCOC1 → C1=CCOC1.N: +15.2, 72.3
CCC(C)(Cl)OCCN → C=COC(C)(Cl)CC.N: +14.8, 73.0